Computed reactions, easiest found (gas phase, no zero-point energy; reactants and products apart; ±0.03 eV)

Reactions of Br.CC(=O)C[Si](C)(C)Cl

| product | barrier (eV) | reaction energy (eV) |
|---|---|---|
| CC(O)(Br)C[Si](C)(C)Cl | 0.62 | -0.30 |
| C.CC(=O)C[Si](C)(Cl)Br | 1.88 | -1.05 |

---

Reactions of Br.C[Si](C)(Cl)CB(O)O

| product | barrier (eV) | reaction energy (eV) |
|---|---|---|
| C.C[Si](Cl)(Br)CB(O)O | 1.59 | -0.95 |
| C[Si](C)(Br)CB(O)O.Cl | 1.74 | 0.13 |

---

Reactions of Br.COc1ccc(C[Si](C)(C)Cl)cc1

| product | barrier (eV) | reaction energy (eV) |
|---|---|---|
| COC1(Br)C=CC(C[Si](C)(C)Cl)=CC1 | 1.15 | 0.47 |
| COC1=CC=C(C[Si](C)(C)Cl)C(Br)C1 | 1.49 | 0.35 |